Easiest reactions found, calculated (electronic energies, gas phase; reactants and products apart; closed-shell steps only)

CO/C=C(\F)C=O

| product | barrier (kcal/mol) | reaction energy (kcal/mol) | kind |
|---|---|---|---|
| C=[O+][CH-]C(F)C=O | 64 ± 1 | 50 ± 1 | [1,4] hydrogen shift |
| O/C=C(/F)C1CO1 | 71 ± 1 | 12 ± 1 |  |
| C=C(F)C=O.C=O | 79 ± 2 | 11 ± 1 | loss of formaldehyde |
| COC=C=C=O.F | 92 ± 1 | 13 ± 1 | loss of hydrogen fluoride |

---

COC(=CCl)OC

| product | barrier (kcal/mol) | reaction energy (kcal/mol) | kind |
|---|---|---|---|
| COC(=O)C(C)Cl | 67 ± 1 | -41 ± 1 | [1,3] shift of a group |
| CO/C(=[C-]\Cl)[OH+]C | 80 ± 1 | 79 ± 1 | [1,3] hydrogen shift |
| CO/C=C(/Cl)OC | 96 ± 1 | 6 ± 1 |  |

---

CCCC/C(Cl)=C(/C)OF

| product | barrier (kcal/mol) | reaction energy (kcal/mol) | kind |
|---|---|---|---|
| CCCCC(F)(Cl)C(C)=O | 8 ± 2 | -87 ± 1 | [1,3] shift of a group |
| CCC/C=C(/Cl)C(C)=O.F | 9 ± 2 | -74 ± 1 | loss of hydrogen fluoride |

---

C=CC(=C)[C@@H](O)[C@@H](C)OC

| product | barrier (kcal/mol) | reaction energy (kcal/mol) | kind |
|---|---|---|---|
| CO[C@H](C)[C@H](O)C1=CCC1 | 48 ± 1 | 10 ± 1 | ring closure (ring of 4) |
| C=C[C@@]1(C)CO[C@H](C)[C@@H]1O | 60 ± 2 | -16 ± 1 |  |
| C=C1[C@H](C)O[C@H]1[C@@H](C)OC | 73 ± 1 | 10 ± 1 |  |
| C=CC(=C)/C(O)=C\C.CO | 73 ± 1 | 14 ± 1 | loss of methanol |

---

CC#C[SiH2-](Cl)N=[N+]=[N-]

| product | barrier (kcal/mol) | reaction energy (kcal/mol) | kind |
|---|---|---|---|
| CC1=NN=NC1=[SiH2-]Cl | 26 ± 1 | -36 ± 1 |  |
| CC#C[SiH-](Cl)=N[NH+]=[N-] | 49 ± 1 | 32 ± 1 | [1,3] hydrogen shift |

---

C=CCC(O)C(=C)S

| product | barrier (kcal/mol) | reaction energy (kcal/mol) | kind |
|---|---|---|---|
| C[C@@H]1CC(=S)[C@H](O)C1 | 34 ± 1 | -24 ± 1 |  |
| OC1CCCCC1=S | 40 ± 1 | -29 ± 1 |  |
| C=C(S)C=O.C=CC | 45 ± 1 | 9 ± 1 | loss of propene |
| C=C1S[C@@H](C)C[C@H]1O | 48 ± 1 | -22 ± 1 |  |
| C=C1S[C@@H](C)C[C@@H]1O | 50 ± 1 | -23 ± 1 |  |
| C=CCC(O)C(C)=S | 55 ± 1 | -5 ± 1 | [1,3] hydrogen shift |
| OC1=C(S)CCCC1 | 64 ± 1 | -31 ± 1 |  |
| C=C(S)[C@@H]1C[C@@H](C)O1 | 67 ± 1 | 3 ± 1 |  |
| C=C/C=C/C(=C)S.O | 68 ± 1 | 5 ± 1 | loss of water |
| C=C(S)C1CCCO1 | 75 ± 1 | -11 ± 1 |  |

---

CC(=N/C=S)/C(N)=C/O

| product | barrier (kcal/mol) | reaction energy (kcal/mol) | kind |
|---|---|---|---|
| CC1=C(N)C(O)SC=N1 | 20 ± 1 | -11 ± 1 | ring closure (ring of 6) |
| CC1(/N=C\S)C(N)=C1O | 59 ± 1 | 43 ± 1 |  |

---

C[C@@]1(CO)C[C@H]1SCN

| product | barrier (kcal/mol) | reaction energy (kcal/mol) | kind |
|---|---|---|---|
| C=N.C[C@@]1(CO)C[C@H]1S | 55 ± 1 | 23 ± 1 |  |
| CC1(CCSCN)CO1 | 71 ± 1 | 3 ± 1 |  |
| C[C@@H](C=O)[C@@H](C)SCN | 73 ± 1 | -15 ± 1 |  |
| CC1(CO)C=C1.NCS | 93 ± 1 | 50 ± 1 |  |

---

CC1SNC/C1=C/O

| product | barrier (kcal/mol) | reaction energy (kcal/mol) | kind |
|---|---|---|---|
| C/C=C(/C=O)CNS | 45 ± 1 | 6 ± 1 |  |
| CC1=C(C=O)CNS1.[H][H] | 57 ± 1 | 20 ± 1 | loss of hydrogen |
| C=C(C=O)C(C)SN | 61 ± 1 | 0 ± 1 |  |
| C.O=CC1=CSNC1 | 66 ± 1 | 8 ± 1 | loss of methane |

---

CC(O)(F)CS.CCC(F)C=O

| product | barrier (kcal/mol) | reaction energy (kcal/mol) | kind |
|---|---|---|---|
| CC[C@@H](F)[C@H](O)O[C@@](C)(F)CS | 41 ± 1 | -11 ± 1 | addition |
| CC[C@@H](F)[C@@H](O)SC[C@](C)(O)F | 41 ± 1 | -13 ± 1 | addition |
| CC(F)(CS)OC=O.CCCF | 75 ± 1 | -3 ± 1 |  |

---

N#COC(N)=O.N=CCC(F)Br

| product | barrier (kcal/mol) | reaction energy (kcal/mol) | kind |
|---|---|---|---|
| N#CO[C@@](N)(O)N/C=C\[C@H](F)Br | 33 ± 1 | 2 ± 1 | addition |

---

C[C@@H]1C2=C(Br)[C@@H](O2)[C@@H](O)[C@H]1N

| product | barrier (kcal/mol) | reaction energy (kcal/mol) | kind |
|---|---|---|---|
| C[C@@H]1C(=O)C(Br)=C[C@@H](O)[C@H]1N | 22 ± 1 | -71 ± 1 | ring opening |